Partners for N#C/C=C/c1ccccc1: lowest calculated barriers found (gas phase, no zero-point energy; relative to separate molecules)

barrier and reaction energy in kcal/mol
ozone → N#C[C@H]1OOO[C@@H]1c1ccccc1   5 ± 1   -47 ± 1
phosphaethene → N#C[C@H]1C=C2C=CC=C[C@H]2PC1   17 ± 1   -14 ± 1
1-methoxybutadiene → CO/C=C/[C@H]1C[C@@H]2C=C[C@@]1(/C=C/C#N)C=C2   36 ± 1   9 ± 1
formic acid → N#CC(Cc1ccccc1)OC=O   44 ± 1   -7 ± 1
hydrogen sulfide → N#CCC(S)c1ccccc1   48 ± 2   -16 ± 1